Easiest computed reactions found for COC(=O)/C=C\SC, by partner (gas phase, no zero-point energy; relative to separate molecules)

| partner | products | barrier (eV) | reaction energy (eV) |
|---|---|---|---|
| cyclopentadiene | COC(=O)[C@@H]1[C@H](SC)[C@H]2C=C[C@@H]1C2 | 0.77 ± 0.04 | -1.05 ± 0.04 |
| N,N-dimethylvinylamine | COC1=C[C@@H](SC)C[C@@H](N(C)C)O1 | 1.01 ± 0.04 | -0.42 ± 0.04 |
| silane | CO/C(=C/CSC)O[SiH3] | 1.64 ± 0.03 | -1.03 ± 0.03 |
| phenol | COC(=O)[C@@H]1[C@H](SC)[C@H]2C=C[C@@H]1C(O)=C2 | 1.71 ± 0.05 | 0.30 ± 0.05 |
| phosphine | COC(=O)CC(P)SC | 1.91 ± 0.09 | -0.91 ± 0.03 |